Computed reactant, transition state and product (gas phase, no zero-point energy; machine-learned potential, ±0.6 kcal/mol)

CCCC(O)(Cl)OC → CCCC(=O)OC.Cl (loss of hydrogen chloride)

19
reactant, positions in Å
C -0.35 -0.46 0.90
O -1.48 -0.86 1.59
O 0.20 -1.52 0.27
C 0.38 -2.70 1.05
C -0.61 0.64 -0.10
Cl 0.84 0.21 2.18
C 0.58 1.03 -0.95
C 0.23 2.17 -1.90
H -1.74 -0.15 2.19
H 0.96 -3.37 0.44
H -0.58 -3.15 1.30
H 0.92 -2.46 1.97
H -0.99 1.51 0.45
H -1.42 0.27 -0.73
H 0.91 0.16 -1.52
H 1.41 1.33 -0.31
H 1.07 2.42 -2.55
H -0.61 1.90 -2.54
H -0.05 3.07 -1.35

19
transition state, 13.9 kcal/mol above the reactant
C -0.58 -0.62 0.64
O -1.35 -0.84 1.67
O 0.12 -1.59 0.19
C 0.35 -2.71 1.09
C -0.73 0.56 -0.24
Cl 0.74 0.72 2.46
C 0.52 0.94 -1.02
C 0.27 2.18 -1.86
H -1.04 -0.11 2.31
H 1.06 -3.34 0.56
H -0.58 -3.23 1.27
H 0.77 -2.32 2.01
H -1.08 1.38 0.38
H -1.55 0.29 -0.93
H 0.82 0.11 -1.65
H 1.31 1.11 -0.30
H 1.17 2.46 -2.41
H -0.53 2.02 -2.58
H -0.01 3.03 -1.23

19
product, -12.8 kcal/mol relative to the reactant
C -0.50 -0.83 0.48
O -0.31 -0.83 1.68
O -0.54 -1.95 -0.24
C -0.34 -3.16 0.51
C -0.64 0.40 -0.36
Cl -0.11 2.02 2.89
C 0.73 0.99 -0.69
C 0.60 2.32 -1.42
H -0.19 0.79 2.47
H -0.39 -3.96 -0.22
H -1.12 -3.27 1.26
H 0.63 -3.14 1.00
H -1.22 1.13 0.20
H -1.18 0.16 -1.28
H 1.29 0.27 -1.30
H 1.29 1.13 0.23
H 1.58 2.71 -1.70
H 0.01 2.21 -2.33
H 0.11 3.05 -0.78

Bond lengths, start to saddle to product (Å; atoms in order): C1–Cl6 1.87, 2.62, 3.75; O2–H9 0.96, 1.01, 1.81; Cl6–H9 2.60, 1.97, 1.30